Calculated start, saddle point and product (gas phase, no zero-point energy; ±2 kcal/mol)

CC1=C=C(S)C=C1 → CC1=CC(=S)C=C1 ([1,3] hydrogen shift)

13
reactant, positions in Å
C -1.60 -0.21 -1.50
C -0.52 -0.09 -0.48
C 0.26 -1.06 0.08
C 1.15 -0.51 1.02
S 2.34 -1.28 1.98
C 0.90 0.93 1.04
C -0.09 1.18 0.14
H -2.54 0.18 -1.12
H -1.75 -1.25 -1.78
H -1.35 0.36 -2.40
H 2.13 -2.52 1.53
H 1.43 1.63 1.65
H -0.52 2.14 -0.09

13
transition state, 14.9 kcal/mol above the reactant
C -1.48 -0.34 -1.43
C -0.42 -0.19 -0.40
C 0.36 -1.15 0.18
C 1.19 -0.37 1.09
S 2.28 -1.31 1.89
C 0.90 1.07 1.08
C -0.08 1.19 0.17
H -2.43 0.04 -1.06
H -1.59 -1.38 -1.70
H -1.23 0.24 -2.32
H 1.54 -2.27 1.04
H 1.38 1.84 1.67
H -0.56 2.11 -0.13

13
product, -67.1 kcal/mol relative to the reactant
C -1.40 -0.39 -1.36
C -0.35 -0.18 -0.33
C 0.44 -1.09 0.25
C 1.33 -0.40 1.20
S 2.48 -1.06 2.13
C 0.97 1.03 1.13
C -0.01 1.16 0.23
H -2.37 -0.02 -1.01
H -1.50 -1.44 -1.62
H -1.16 0.17 -2.27
H 0.47 -2.16 0.09
H 1.46 1.80 1.72
H -0.50 2.08 -0.07

Changing bonds at start, saddle and product (Å; atoms numbered as listed): S5-H11 1.34, 1.47, 3.07; C3-H11 2.78, 1.84, 1.08